Calculated reactions (gas phase, no zero-point energy; relative to separate molecules; ±3 kJ/mol)

**C=C1C(=C=S)C1C**

| product | barrier (kJ/mol) | kind |
|---|---|---|
| C=CC(=C)C#CS | 127 |  |
| C#CC(C)C#CS | 162 |  |

---

**C=CC(N)(O)F.NP1CCC1O**

| product | barrier (kJ/mol) | kind |
|---|---|---|
| C=CC(N)=O.F.NP1CCC1O | 19 | loss of hydrogen fluoride |
| C=CC(N)(F)OP(N)CC[CH-][OH2+] | 274 |  |